Calculated relative energies of isomers, kcal/mol (electronic energies, gas phase; best shapes found; machine-learned potential, ±0.7 kcal/mol)

CC(=O)OC(C)CC(F)F < C[C@H]1CC(F)(F)[C@](C)(O)O1 < C=C(O)OC(C)CC(F)F
0, 6, 28